Calculated relative energies of isomers, kcal/mol (gas phase, no zero-point energy; best shapes found; machine-learned potential, ±0.6 kcal/mol)

CC/C(F)=C(/C)C(C)=S  0.0
C/C=C(F)/C(C)=C(/C)S  3.5
C/C=C(F)\C(C)=C(\C)S  4.0

O=C1CSCC1(O)CCl  0.0
CSCC(=O)C(=O)CCl  11.3
CSCC(=O)/C(O)=C\Cl  18.3
CSCC1(O)O/C1=C/Cl  48.6
C[S+]1[CH-]C1(O)C(=O)CCl  69.1